Calculated reactions, lowest barriers found (gas phase, no zero-point energy; relative to separate molecules; ±4 kJ/mol)

N/C(C=S)=C/F.NC1CC(O)=N1

| product | barrier (kJ/mol) | reaction energy (kJ/mol) | kind |
|---|---|---|---|
| N/C(=C/[S-])[C@H](F)[N+]1=C(O)C[C@@H]1N | 75 | -1 | addition |
| N/C(=C/S)[C@H](F)[C@H]1C(O)=N[C@H]1N | 206 | -99 | addition |